Loss of acetone: 4 computed examples (gas phase, electronic energies; products apart; closed-shell steps only)

(barrier, reaction energy; kJ/mol)
CC(O)N(C)C(C)(C)O>>CC(C)=O.CNC(C)O  166 ± 3  +28 ± 3
C[C@@H]1CO[C@](C)(N)O1>>CC(C)=O.CC(N)=O  344 ± 2  -36 ± 2
C=C(C)OC1(O)CCO1>>CC(C)=O.O=C1CCO1  109 ± 2  -60 ± 2
C[C@@H]1C[C@H](C(C)(C)O)CCN1>>CC(C)=O.CC1CCCCN1  395 ± 3  +42 ± 3